Isomers by computed energy, kcal/mol (gas phase, no zero-point energy; best shapes found; from a machine-learned potential)

CCCCOP(=O)(O)O < CCCC[OH+]P(=O)([O-])O < CCCCOP(=O)([O-])[OH2+]
0.0, 29.8 ± 0.6, 32.3 ± 0.6

C#CCCc1ccc(C)cc1 < CC1=CC=C2CC=C=CC2C1 < CC1=C[C@H]2C=C=CC[C@@H]2C=C1
0.0, 37.9 ± 0.5, 42.9 ± 0.4

C=C/C=N\C(=O)C(F)=C=O < O=C=C(F)C1N=CC=CO1 < O=C=C(F)C1=N[C@H]2C[C@H]2O1 < O=C=C(F)C(=O)NC1C=C1 < O=C1C(F)=C2O[C@@H]3C[C@@H]3N12
0.0, 6.7 ± 0.7, 12.5 ± 0.7, 28.4 ± 0.7, 30.2 ± 0.7

CN(S[N+](C)(C)[S-])C(=O)C=S < CO/C(C=S)=N/S[N+](C)(C)[S-] < COC(C=S)(CN(C)S)N=S
0.0, 6.3 ± 0.8, 27.5 ± 2.1

[N-]=[N+]=NC(=O)CCC1CC1 < C(CC1CC1)c1nnno1 < N=NN1C(=O)C1CC1CC1
0.0, 12.4 ± 0.7, 48.2 ± 0.7

CN(C)CCP(C)(C)=O < C=P(C)(O)CCN(C)C < COP1(C)(C)CCN1C
0.0, 33.7 ± 0.6, 36.2 ± 0.7